Calculated relative energies of isomers, kcal/mol (electronic energies, gas phase; best shapes found; ±0.7 kcal/mol)

CC(C)(C=C=S)CC(=O)F < CC1(C)C=C(F)OC(S)=C1 < CC(C)(C#CS)CC(=O)F < CC(C)(C#CS)/C=C(\O)F < C=C(F)OC(S)=C=C(C)C
0.0, 9.2, 14.5, 35.4, 46.6